Calculated reactions, lowest barriers found (gas phase, no zero-point energy; closed-shell steps only)

{"reactant": "CC#CC1=C(C)CNCC1", "reactions_kcal_mol": [{"product": "C=NC/C(C)=C(\\C)C#CC", "reaction_energy": 18, "barrier": 83, "error": 2}]}